Lowest calculated barriers found (gas phase, no zero-point energy; products apart; closed-shell steps only; machine-learned potential, ±0.6 kcal/mol)

C#C[C@@H](F)C[C@H](F)CC
* C=C(F)CC.C=C=CF, barrier 63 kcal/mol, energy change +27 kcal/mol